Calculated reactions, lowest barriers found (gas phase, electronic energies; products apart, ions in contact; closed-shell steps only)

From COC(CCCO)OC
* CO.CO/C=C/CCO, activation energy 68 ± 1 kcal/mol; ΔE = 18 ± 1 kcal/mol  (loss of methanol)
* COC.O=CCCCO, activation energy 76 ± 1 kcal/mol; ΔE = 10 ± 1 kcal/mol
* C.COC(=O)CCCO, activation energy 87 ± 2 kcal/mol; ΔE = -22 ± 1 kcal/mol  (loss of methane)
* C=O.CCC(OC)OC, activation energy 92 ± 1 kcal/mol; ΔE = 18 ± 1 kcal/mol  (loss of formaldehyde)
* CO.CO[C@@H]1CC[C@@H]1O, activation energy 101 ± 1 kcal/mol; ΔE = 22 ± 1 kcal/mol  (loss of methanol)
* CC=O.COC(C)OC, activation energy 106 ± 1 kcal/mol; ΔE = 9 ± 1 kcal/mol  (loss of acetaldehyde)

From COC(CO)(CCCl)OC
* C=CC(CO)(OC)OC.Cl, activation energy 61 ± 1 kcal/mol; ΔE = 19 ± 1 kcal/mol  (loss of hydrogen chloride)
* CO.CO/C(=C/O)CCCl, activation energy 71 ± 1 kcal/mol; ΔE = 20 ± 1 kcal/mol  (loss of methanol)
* CO.CO/C(=C\CCl)CO, activation energy 72 ± 1 kcal/mol; ΔE = 24 ± 1 kcal/mol  (loss of methanol)
* C.C=O.O=C(CO)CCCl, activation energy 93 ± 1 kcal/mol; ΔE = 11 ± 1 kcal/mol
* COC(C=O)(CCCl)OC.[H][H], activation energy 100 ± 1 kcal/mol; ΔE = 28 ± 1 kcal/mol  (loss of hydrogen)
* CO.COC(=CCCl)OC, activation energy 110 ± 1 kcal/mol; ΔE = 28 ± 1 kcal/mol  (loss of methanol)

From COC(Br)(CS(C)=O)OC
* COC(=C[S+](C)O)OC.[Br-], activation energy 46 ± 1 kcal/mol; ΔE = 5 ± 1 kcal/mol  (loss of bromide)
* COC(Br)([CH-][S+](C)O)OC, activation energy 49 ± 1 kcal/mol; ΔE = 25 ± 1 kcal/mol  ([1,3] hydrogen shift)
* [CH2-][S+](O)CC(Br)(OC)OC, activation energy 53 ± 1 kcal/mol; ΔE = 27 ± 1 kcal/mol  ([1,3] hydrogen shift)
* CBr.COC(=O)CS(C)=O, activation energy 58 ± 1 kcal/mol; ΔE = -12 ± 1 kcal/mol  (loss of bromomethane)
* CO.CO/C(Br)=C\S(C)=O, activation energy 71 ± 1 kcal/mol; ΔE = 27 ± 1 kcal/mol  (loss of methanol)

From C=C(OC)C(N)(N)O
* C=C(OC)C(N)=O.N, activation energy 38 ± 1 kcal/mol; ΔE = -7 ± 1 kcal/mol  (loss of ammonia)
* C=C(OC)C(=N)N.O, activation energy 44 ± 1 kcal/mol; ΔE = 5 ± 1 kcal/mol  (loss of water)
* C=C(OC)C(=N)O.N, activation energy 54 ± 1 kcal/mol; ΔE = 9 ± 1 kcal/mol  (loss of ammonia)
* COC1(C)OC1(N)N, activation energy 57 ± 1 kcal/mol; ΔE = 6 ± 1 kcal/mol

From COC(CC=O)(OC)c1ccco1
* C=COC1C=COC1=C(OC)OC, activation energy 53 ± 1 kcal/mol; ΔE = 35 ± 1 kcal/mol  ([3,3] sigmatropic shift)
* C=C=O.COC(OC)=C1CC=CO1, activation energy 76 ± 1 kcal/mol; ΔE = 41 ± 1 kcal/mol  (loss of ketene)
* CO[C@@]1(c2ccco2)C[C@@H](O)CO1, activation energy 78 ± 1 kcal/mol; ΔE = -12 ± 1 kcal/mol
* C=C=CC(=O)C(CC=O)(OC)OC, activation energy 93 ± 1 kcal/mol; ΔE = 27 ± 1 kcal/mol
* COC(=CC=O)OC.c1ccoc1, activation energy 94 ± 1 kcal/mol; ΔE = 15 ± 1 kcal/mol
* C#CCC(=O)C(CC=O)(OC)OC, activation energy 99 ± 1 kcal/mol; ΔE = 30 ± 1 kcal/mol

From COC(Cl)(C[Si](C)(C)C)OC
* COC(=C[Si](C)(C)C)OC.Cl, activation energy 20 ± 1 kcal/mol; ΔE = 18 ± 1 kcal/mol  (loss of hydrogen chloride)
* COC.C[Si](C)(C)CC(=O)Cl, activation energy 69 ± 1 kcal/mol; ΔE = 3 ± 1 kcal/mol
* CO.CO/C(Cl)=C/[Si](C)(C)C, activation energy 71 ± 1 kcal/mol; ΔE = 24 ± 1 kcal/mol  (loss of methanol)
* C.COC(Cl)(C=[Si](C)C)OC, activation energy 91 ± 1 kcal/mol; ΔE = 51 ± 1 kcal/mol  (loss of methane)
* C=[Si](C)C.COC(C)(Cl)OC, activation energy 95 ± 1 kcal/mol; ΔE = 53 ± 1 kcal/mol

From COC(Cc1cccs1)OC
* COC(Cc1cc[c-][sH+]1)OC, activation energy 90 ± 1 kcal/mol; ΔE = 82 ± 1 kcal/mol  ([1,2] hydrogen shift)
* COC(/C=C1/C=CCS1)OC, activation energy 98 ± 1 kcal/mol; ΔE = 16 ± 1 kcal/mol  ([1,5] hydrogen shift)
* COC(C=C=C/C=C\S)OC, activation energy 100 ± 1 kcal/mol; ΔE = 50 ± 1 kcal/mol
* CO[C@@H]1C[C@H]2C=C[C@H](CO1)S2, activation energy 102 ± 1 kcal/mol; ΔE = 79 ± 1 kcal/mol
* COC(CC=C=CC=S)OC, activation energy 103 ± 1 kcal/mol; ΔE = 48 ± 1 kcal/mol
* C=C=CC(=S)CC(OC)OC, activation energy 107 ± 1 kcal/mol; ΔE = 45 ± 1 kcal/mol

From NC(=S)C1=CCC1
* C=CC(=C)C(N)=S, activation energy 35 ± 1 kcal/mol; ΔE = -6 ± 1 kcal/mol  (ring opening)
* N=C(S)C1=CCC1, activation energy 39 ± 1 kcal/mol; ΔE = 11 ± 1 kcal/mol  ([1,3] hydrogen shift)
* N=C1SC12CCC2, activation energy 66 ± 1 kcal/mol; ΔE = 14 ± 1 kcal/mol